Calculated reactions, lowest barriers found (gas phase, no zero-point energy; relative to separate molecules; machine-learned potential, ±0.6 kcal/mol)

C#N.C=C=CCOC

| product | reaction energy (kcal/mol) | barrier (kcal/mol) | kind |
|---|---|---|---|
| C=C(C=N)/C=C\OC | -26 | 30 | addition |
| C#CC(C=N)COC | -8 | 33 | addition |
| COCC#CCC=N | -9 | 35 | addition |
| C=NC(=C)/C=C/OC | -24 | 41 | addition |
| C=NC(=C)/C=C\OC | -19 | 41 | addition |
| C=NCC#CCOC | 1 | 43 | addition |
| C#CC(COC)N=C | 0 | 43 | addition |

CO/C(C)=N/C=S

| product | reaction energy (kcal/mol) | barrier (kcal/mol) | kind |
|---|---|---|---|
| C=C(/N=C\S)OC | 17 | 30 | [1,5] hydrogen shift |
| CC(=O)N(C)C=S | -21 | 52 | [1,3] shift of a group |
| COC1CSC=N1 | -2 | 66 |  |

BO.C=C=CCc1ccccc1

| product | reaction energy (kcal/mol) | barrier (kcal/mol) | kind |
|---|---|---|---|
| C/C(BO)=C\Cc1ccccc1 | -49 | 17 | addition |
| C=C=CCC1(BO)C=CCC=C1 | 2 | 48 | addition |

C=C=CS.Cl

| product | reaction energy (kcal/mol) | barrier (kcal/mol) | kind |
|---|---|---|---|
| C=CC(S)Cl | -27 | 27 | addition |
| C/C(Cl)=C/S | -35 | 33 | addition |
| C/C(Cl)=C\S | -33 | 40 | addition |
| C=C(Cl)CS | -30 | 42 | addition |